Computed barriers and reaction energies (electronic energies, gas phase; relative to separate molecules; ±4 kJ/mol)

reactant: C/C(=C(\N)Cl)[OH:3].OC[C:1]1=[N:2]CC1
product: C/C(=C(\N)Cl)[O:3][C:1]1(CO)CC[NH:2]1
bonds: broken O3-H4; formed C1-O3, N2-H4
barrier: 117 kJ/mol
reaction energy: -44 kJ/mol

reactant: C/[C:2](O)=[C:3](\N)Cl.C1CC(C[OH:1])=N1
product: C[C@:2](O)([O:1]CC1=NCC1)[C@H:3](N)Cl
bonds: broken O1-H4; formed O1-C2, H4-C3
barrier: 187 kJ/mol
reaction energy: -83 kJ/mol